Calculated reactions, lowest barriers found (gas phase, electronic energies; relative to separate molecules; products apart, ions in contact; closed-shell steps only; machine-learned potential)

reactant: C#C[C@@]1(N)N[C@@H]1O
product: C#CC(N)(N)C=O
reaction energy: -60 ± 2 kJ/mol
barrier: 181 ± 2 kJ/mol

reactant: C#C[C@@]1(N)N[C@@H]1O
product: C#C[C-](N)/[NH+]=C\O
reaction energy: 65 ± 2 kJ/mol
barrier: 186 ± 9 kJ/mol

reactant: C#C[C@@]1(N)N[C@@H]1O
product: C#CC1(N)C=N1.O
reaction energy: 103 ± 2 kJ/mol
barrier: 260 ± 2 kJ/mol

---

reactant: C=C([SiH3])CC1=NON1
product: C=C([SiH3])CC(=N)N=O
reaction energy: -105 ± 2 kJ/mol
barrier: 108 ± 9 kJ/mol

reactant: C=C([SiH3])CC1=NON1
product: CC1([SiH3])CC2=NON21
reaction energy: 110 ± 2 kJ/mol
barrier: 224 ± 3 kJ/mol

---

reactant: C=NC(=N)CC.C[SiH](Br)C#N
product: C=NC(=[NH2+])CC.C[Si](Br)=C=[N-]
reaction energy: 94 ± 3 kJ/mol
barrier: 425 ± 9 kJ/mol

---

reactant: CCNC(C)(C)[C@@H]1O[C@H]1C
product: CCNC(C)(C)C(C)C=O
reaction energy: -68 ± 3 kJ/mol
barrier: 246 ± 9 kJ/mol

reactant: CCNC(C)(C)[C@@H]1O[C@H]1C
product: C=CC(O)C(C)(C)NCC
reaction energy: -28 ± 3 kJ/mol
barrier: 265 ± 3 kJ/mol

reactant: CCNC(C)(C)[C@@H]1O[C@H]1C
product: CCNC(C)(C)CC(C)=O
reaction energy: -100 ± 3 kJ/mol
barrier: 269 ± 9 kJ/mol

---

reactant: CC[C@@](N)(CN)[C@H]1C[C@@H]1N
product: CCC(N)(CN)CCC=N
reaction energy: -45 ± 3 kJ/mol
barrier: 267 ± 3 kJ/mol

reactant: CC[C@@](N)(CN)[C@H]1C[C@@H]1N
product: CC[C@@](N)(CN)[C@@H](C)C=N
reaction energy: -45 ± 3 kJ/mol
barrier: 379 ± 3 kJ/mol

---

reactant: CNC(O)(O)/C=N/O
product: CN.O=C(O)/C=N/O
reaction energy: 9 ± 2 kJ/mol
barrier: 155 ± 2 kJ/mol

reactant: CNC(O)(O)/C=N/O
product: CNC(=O)/C=N/O.O
reaction energy: -33 ± 2 kJ/mol
barrier: 158 ± 2 kJ/mol

reactant: CNC(O)(O)/C=N/O
product: CNC(O)=C=NO.O
reaction energy: 158 ± 2 kJ/mol
barrier: 227 ± 2 kJ/mol

reactant: CNC(O)(O)/C=N/O
product: C/N=C(O)/C=N/O.O
reaction energy: 38 ± 2 kJ/mol
barrier: 247 ± 2 kJ/mol

reactant: CNC(O)(O)/C=N/O
product: C/N=C(O)\C=N\O.O
reaction energy: 38 ± 2 kJ/mol
barrier: 261 ± 2 kJ/mol